Addition, calculated barrier and reaction energy (gas phase, no zero-point energy; relative to separate molecules; closed-shell steps only; machine-learned potential)

barrier, reaction energy in kcal/mol
- Br.N#CCCO → N=C(Br)CCO: 24.4 ± 0.4, -7.3 ± 0.5
- C#[N+][O-].CN(C)CO → CN(C)C(O)/C=N\O: 48.1 ± 0.7, -34.6 ± 0.6
- C=CO.OCC1CC1 → CC(O)OCC1CC1: 48.6 ± 0.3, -23.1 ± 0.3
- CC#CCO.CCO → CCO/C(C)=C/CO: 51.5 ± 0.3, -31.7 ± 0.3
- CC(=O)CO.c1cc[nH]c1 → O=C(CO)CC1C=CCN1: 57.9 ± 0.7, +4.6 ± 0.7
- COCO.c1c[nH]cn1 → CO[C@H](O)[C@H]1N=CCN1: 72.9 ± 0.6, +1.5 ± 0.6